Easiest reactions found, calculated (gas phase, electronic energies; products apart; closed-shell steps only)

product, barrier, reaction energy (kJ/mol)

# C=C(CC)C(N)CCBr
Br.C=CC(N)C(=C)CC	233 ± 3	96 ± 3  (loss of hydrogen bromide)
C=C(/C=C/CBr)CC.N	290 ± 3	46 ± 3  (loss of ammonia)
CC[C@]1(C)[C@@H](N)C[C@@H]1Br	290 ± 9	1 ± 3
C=CCC.N=CCCBr	344 ± 9	86 ± 3
C=C(C=N)CC.CCBr	443 ± 3	60 ± 3
# C#CC(S)(Cl)C(=O)O
C#CC1(Cl)SC1(O)O	151 ± 2	82 ± 2
C#CC(=S)C(=O)O.Cl	173 ± 2	42 ± 2  (loss of hydrogen chloride)
C=C1SC1(Cl)C(=O)O	247 ± 2	-58 ± 2
C#C[C@]1(Cl)O[C@]1(O)S	291 ± 2	130 ± 2
O=C(O)C(Cl)C1=CS1	342 ± 10	38 ± 2
# C=C(C(O)CC)N(C)O
CCC(O)/C(CO)=N/C	206 ± 9	-144 ± 3  ([1,3] shift of a group)
[CH2-]/[N+](O)=C(\C)C(O)CC	208 ± 3	105 ± 3  ([1,4] hydrogen shift)
C=NC(=C)C(O)CC.O	265 ± 3	-95 ± 3  (loss of water)
C=C(C=O)N(C)O.CC	369 ± 3	47 ± 3  (loss of ethane)
C=CN(C)O.CCC=O	408 ± 3	61 ± 3
C.C=C(N=O)C(O)CC	456 ± 3	70 ± 3  (loss of methane)
# CC[C@H](Cl)S[C@@H]1N2C[C@@]12P
C=N/C(P)=C/SC(Cl)CC	134 ± 3	-107 ± 3
C=C(P)/N=C\SC(Cl)CC	158 ± 3	-126 ± 3
C=N[C@H](C#[PH2])S[C@@H](Cl)CC	198 ± 3	134 ± 3
CC[C@H](Cl)S[C@@H]1NCC1=P	201 ± 3	-73 ± 3